Calculated reactions, lowest barriers found (electronic energies, gas phase; relative to separate molecules; from a machine-learned potential, ±4 kJ/mol)

reactant: ClC/C=C\CCl.Oc1ccccc1
product: O[C@@]12C=C[C@@H](C=C1)[C@H](CCl)[C@@H]2CCl
reaction energy: +11 kJ/mol
barrier: 148 kJ/mol